[1,3] hydrogen shift, calculated barrier and reaction energy (gas phase, no zero-point energy; closed-shell steps only; ±2 kJ/mol)

barrier, reaction energy in kJ/mol
CC12NC=C(S1)C(S)=CS2 | C[C@]12[NH+]=C[C@H](S1)C([S-])=CS2 | 106 | -46
C=C=C(Br)PS | C=C/C(Br)=P/S | 161 | -80
N#CCC(=O)O[O-] | N#C/C=C(/O)O[O-] | 241 | 93
C=CC(F)(CF)NOC(=C)N | C=CC(F)(CF)NOC(C)=N | 259 | -54
C=C/N=C(/C)F | C=CNC(=C)F | 300 | 48
CSC#CCF | CSC=C=CF | 343 | -2